Calculated relative energies of isomers, kcal/mol (electronic energies, gas phase; best shapes found; from a machine-learned potential, ±0.6 kcal/mol)

COCC/N=C/C=C=O < COCCNC=C=C=O < COC/C=[NH+]\C=C=C[O-]
0.0, 8.6, 56.1